Lowest calculated barriers found (gas phase, no zero-point energy; products apart, ions in contact; closed-shell steps only)

Reactions of CC/C(OC(C)(C)C)=[S+]/C

| product | barrier (kcal/mol) | reaction energy (kcal/mol) |
|---|---|---|
| C/[S+]=C/OC(C)(C)C.C=C | 66 ± 1 | 31 ± 1 |
| C/C=C(\[OH+]C(C)(C)C)SC | 74 ± 1 | 30 ± 1 |
| C.C/C=C(/[O+]=C(C)C)SC | 78 ± 1 | 31 ± 1 |
| CC/C(=[O+]\[C-](C)C)[S+](C)C | 102 ± 1 | 55 ± 1 |

Reactions of N#C[C@@H]1[C@@H]2C=C[C@H]12

| product | barrier (kcal/mol) | reaction energy (kcal/mol) |
|---|---|---|
| N#CC1C=CC=C1 | 30 ± 2 | -45 ± 1 |
| N#CCC1=CC=C1 | 70 ± 2 | 16 ± 1 |

Reactions of C[Si](C)(C)/C(O)=C/C(=O)CCN

| product | barrier (kcal/mol) | reaction energy (kcal/mol) |
|---|---|---|
| C[Si](C)(C)C(=O)/C=C(\O)CCN | 6 ± 1 | 4 ± 1 |
| C[Si](C)(C)/C(O)=C/C(O)=C/CN | 62 ± 1 | 12 ± 1 |
| CCN.C[Si](C)(C)C(=O)C=C=O | 69 ± 1 | 30 ± 1 |
| C[Si](C)(C)C(O)=C=C(O)CCN | 77 ± 1 | 37 ± 1 |
| C=C(O)[Si](C)(C)C.O=C1CCN1 | 96 ± 1 | 26 ± 1 |